Lowest calculated barriers found (gas phase, electronic energies; products apart, ions in contact; closed-shell steps only; machine-learned potential)

reactant: COCC(=O)CC(=O)[O-]
product: C=C([O-])COC.O=C=O
reaction energy: +15.4 ± 0.4 kcal/mol
barrier: 20.0 ± 0.4 kcal/mol

reactant: COCC(=O)CC(=O)[O-]
product: CO/C=C(\[O-])CC(=O)O
reaction energy: +16.1 ± 0.4 kcal/mol
barrier: 21.6 ± 0.4 kcal/mol

reactant: COCC(=O)CC(=O)[O-]
product: C=C([O-])OC(=O)COC
reaction energy: +19.1 ± 0.4 kcal/mol
barrier: 36.1 ± 0.4 kcal/mol

reactant: COCC(=O)CC(=O)[O-]
product: CO.O=C1C=C([O-])OC1
reaction energy: -4.6 ± 0.4 kcal/mol
barrier: 46.2 ± 0.4 kcal/mol

---

reactant: C=CC[C@@H](O)[C@@H](O)c1ccc(OC)cc1
product: C=CC.COc1ccc(C(O)C=O)cc1
reaction energy: +14.0 ± 0.6 kcal/mol
barrier: 89.0 ± 0.6 kcal/mol

---

reactant: O=C([O-])CC(=O)C1CCC1
product: O=C(O)CC([O-])=C1CCC1
reaction energy: +18.3 ± 0.4 kcal/mol
barrier: 20.1 ± 0.4 kcal/mol

reactant: O=C([O-])CC(=O)C1CCC1
product: C=C([O-])C1CCC1.O=C=O
reaction energy: +16.5 ± 0.4 kcal/mol
barrier: 20.3 ± 0.4 kcal/mol

reactant: O=C([O-])CC(=O)C1CCC1
product: O=C(/C=C(\[O-])O)C1CCC1
reaction energy: +3.0 ± 0.4 kcal/mol
barrier: 42.0 ± 0.4 kcal/mol

reactant: O=C([O-])CC(=O)C1CCC1
product: [CH2-]CC1COC(=O)CC1=O
reaction energy: +51.8 ± 0.5 kcal/mol
barrier: 60.1 ± 0.5 kcal/mol

reactant: O=C([O-])CC(=O)C1CCC1
product: O=C1C/C([O-])=C\CCCO1
reaction energy: +14.8 ± 0.5 kcal/mol
barrier: 70.9 ± 2.1 kcal/mol

---

reactant: O=CCC(O)CO
product: C=CO.O=CCO
reaction energy: +25.9 ± 0.3 kcal/mol
barrier: 39.0 ± 0.3 kcal/mol

reactant: O=CCC(O)CO
product: O[C@@H]1CO[C@@H](O)C1
reaction energy: -2.4 ± 0.3 kcal/mol
barrier: 41.0 ± 0.3 kcal/mol

reactant: O=CCC(O)CO
product: O[C@@H]1CO[C@H](O)C1
reaction energy: -3.3 ± 0.3 kcal/mol
barrier: 43.5 ± 0.3 kcal/mol

reactant: O=CCC(O)CO
product: OC[C@@H]1C[C@@H](O)O1
reaction energy: +13.6 ± 0.3 kcal/mol
barrier: 54.8 ± 0.3 kcal/mol

reactant: O=CCC(O)CO
product: OC[C@@H]1C[C@H](O)O1
reaction energy: +12.1 ± 0.3 kcal/mol
barrier: 57.3 ± 0.3 kcal/mol

reactant: O=CCC(O)CO
product: C=CO.O/C=C\O
reaction energy: +32.9 ± 0.3 kcal/mol
barrier: 65.2 ± 0.3 kcal/mol

reactant: O=CCC(O)CO
product: O/C=C\C(O)CO
reaction energy: +7.1 ± 0.3 kcal/mol
barrier: 73.5 ± 0.3 kcal/mol

reactant: O=CCC(O)CO
product: C=C(O)CC=O.O
reaction energy: +11.0 ± 0.3 kcal/mol
barrier: 77.5 ± 0.3 kcal/mol

reactant: O=CCC(O)CO
product: O.O=CC/C=C/O
reaction energy: +14.5 ± 0.3 kcal/mol
barrier: 79.8 ± 0.3 kcal/mol

reactant: O=CCC(O)CO
product: CC=O.O=CCO
reaction energy: +16.6 ± 0.3 kcal/mol
barrier: 90.8 ± 0.3 kcal/mol

reactant: O=CCC(O)CO
product: C=O.O=CCCO
reaction energy: +23.6 ± 0.3 kcal/mol
barrier: 92.8 ± 0.3 kcal/mol

reactant: O=CCC(O)CO
product: O=CCC(O)C=O.[H][H]
reaction energy: +27.7 ± 0.3 kcal/mol
barrier: 96.5 ± 0.3 kcal/mol

reactant: O=CCC(O)CO
product: CO.O=CCC=O
reaction energy: +23.3 ± 0.3 kcal/mol
barrier: 102.5 ± 0.3 kcal/mol

---

reactant: N[C@@H](O)[C@@H](O)Cc1ccccc1
product: N.O=CC(O)Cc1ccccc1
reaction energy: +13.7 ± 0.8 kcal/mol
barrier: 40.0 ± 0.8 kcal/mol

reactant: N[C@@H](O)[C@@H](O)Cc1ccccc1
product: N=CC(O)Cc1ccccc1.O
reaction energy: +17.5 ± 0.8 kcal/mol
barrier: 62.5 ± 0.8 kcal/mol

reactant: N[C@@H](O)[C@@H](O)Cc1ccccc1
product: C=C1C=CC=CC1.NC(O)C=O
reaction energy: +49.6 ± 0.8 kcal/mol
barrier: 63.3 ± 0.9 kcal/mol

reactant: N[C@@H](O)[C@@H](O)Cc1ccccc1
product: N[C@@H](O)[C@@H]1C[C@@]2(C=CC=CC2)O1
reaction energy: +42.9 ± 0.9 kcal/mol
barrier: 82.5 ± 0.9 kcal/mol

---

reactant: CCC1OC=C=C(C)N1C=O
product: C#C/C(C)=N/C=O.CCC=O
reaction energy: +9.8 ± 0.8 kcal/mol
barrier: 31.0 ± 0.8 kcal/mol

reactant: CCC1OC=C=C(C)N1C=O
product: C/C=C/N(C=O)C(C)=C=CO
reaction energy: -11.5 ± 0.8 kcal/mol
barrier: 39.5 ± 0.8 kcal/mol

reactant: CCC1OC=C=C(C)N1C=O
product: CC#CC=O.CC/C=N/C=O
reaction energy: +6.2 ± 0.8 kcal/mol
barrier: 42.1 ± 0.8 kcal/mol

reactant: CCC1OC=C=C(C)N1C=O
product: C[C@@]12C=CO[C@@H](CC1)N2C=O
reaction energy: -53.2 ± 0.8 kcal/mol
barrier: 66.5 ± 0.8 kcal/mol

---

reactant: CC/C(Cl)=C(/NOC)C(C)F
product: C=O.CC[C@@H](Cl)C(=N)[C@H](C)F
reaction energy: -26.7 ± 0.8 kcal/mol
barrier: 30.3 ± 0.8 kcal/mol

reactant: CC/C(Cl)=C(/NOC)C(C)F
product: C=O.CC[C@@H](Cl)C(=N)[C@@H](C)F
reaction energy: -26.3 ± 0.8 kcal/mol
barrier: 33.3 ± 0.8 kcal/mol

---

reactant: N#CON1CCC1
product: C1=NCC1.N=C=O
reaction energy: -41.5 ± 0.5 kcal/mol
barrier: 18.7 ± 0.5 kcal/mol

reactant: N#CON1CCC1
product: O=C=NN1CCC1
reaction energy: -29.4 ± 0.5 kcal/mol
barrier: 34.5 ± 2.1 kcal/mol

reactant: N#CON1CCC1
product: N#COCN1CC1
reaction energy: -23.8 ± 0.5 kcal/mol
barrier: 47.8 ± 0.5 kcal/mol